Easiest reactions found, calculated (gas phase, no zero-point energy; products apart; closed-shell steps only; from a machine-learned potential)

From O=CC/C=C/CCO

| product | barrier (kcal/mol) | reaction energy (kcal/mol) |
|---|---|---|
| C=CCCC=O.C=O | 47 ± 1 | 20 ± 1 |
| OC/C=C/[C@@H]1C[C@@H]1O | 56 ± 1 | 17 ± 1 |
| C=C/C=C/CC=O.O | 69 ± 1 | 9 ± 1 |
| O=CCCC1CCO1 | 72 ± 1 | 7 ± 1 |
| O=CCC1CCCO1 | 75 ± 1 | -10 ± 1 |
| C/C=C/CC=O.C=O | 94 ± 1 | 19 ± 1 |


From CSC(C=O)/C=C/c1ccco1

| product | barrier (kcal/mol) | reaction energy (kcal/mol) |
|---|---|---|
| C=S.O=C/C=C/Cc1ccco1 | 46 ± 1 | 28 ± 1 |


From COC(=O)/C=C/C(C=O)OC(C)=O

| product | barrier (kcal/mol) | reaction energy (kcal/mol) |
|---|---|---|
| C=C1O[C@@H](/C=C/C(=O)OC)[C@@H](O)O1 | 56 ± 1 | 17 ± 1 |
| CC(=O)O.COC(=O)C=C=CC=O | 63 ± 1 | 22 ± 1 |
| C=O.CC(=O)OC(C=O)CC=C=O | 73 ± 1 | 35 ± 1 |
| COC(=O)C/C=C(/C=O)OC(C)=O | 90 ± 1 | -3 ± 1 |


From CC(=O)/C=C/C(C=O)P(C)C

| product | barrier (kcal/mol) | reaction energy (kcal/mol) |
|---|---|---|
| C=PC.CC(=O)/C=C/C=C/O | 42 ± 1 | 33 ± 1 |
| C=PC.CC(=O)C/C=C\C=O | 43 ± 1 | 32 ± 1 |
| CC(O)=C=CC(C=O)P(C)C | 69 ± 1 | 25 ± 1 |
| C/C(O)=C/C=C(\C=O)P(C)C | 69 ± 1 | 4 ± 1 |
| CC(=O)C/C=C(\C=O)P(C)C | 79 ± 1 | 1 ± 1 |


From O=CC/C=C/c1ccccc1

| product | barrier (kcal/mol) | reaction energy (kcal/mol) |
|---|---|---|
| C1=CC2=C[C@@H]3C[C@@H]3O[C@@H]2C=C1 | 66 ± 1 | 37 ± 1 |


From C=CC(C=O)CCO

| product | barrier (kcal/mol) | reaction energy (kcal/mol) |
|---|---|---|
| C=C[C@@H]1CCO[C@@H]1O | 38 ± 1 | -9 ± 1 |
| C[C@@H]1OCC[C@H]1C=O | 55 ± 1 | -13 ± 1 |
| C/C=C/C=O.C=CO | 56 ± 1 | 14 ± 1 |
| O=CC1CCOCC1 | 68 ± 1 | -14 ± 1 |
| C=CC(C)C=O.C=O | 95 ± 1 | 18 ± 1 |


From N#Cc1ccc(/C=C/C(N)C=O)cc1

| product | barrier (kcal/mol) | reaction energy (kcal/mol) |
|---|---|---|
| N#CC1=C[C@@H]2C(=C[C@H]2[C@H](N)C=O)C=C1 | 60 ± 1 | 44 ± 1 |


From CC(=O)/C=C/C(C=O)C(C)=O

| product | barrier (kcal/mol) | reaction energy (kcal/mol) |
|---|---|---|
| CC(=O)/C=C/C(C=O)=C(/C)O | 55 ± 1 | -1 ± 1 |
| CC(=O)O/C(C)=C\C=C\C=O | 55 ± 1 | -6 ± 1 |
| CC(=O)O/C(C)=C\C=C/C=O | 58 ± 1 | -4 ± 1 |
| CC(=O)[C@@H]1CC(=O)[C@H](C=O)C1 | 66 ± 2 | -17 ± 1 |